Isomers, calculated energies in kJ/mol (gas phase, no zero-point energy; best shapes found)

CCSC(=S)C1=COCN1C < CCSC(=S)/C=C/O/C=N\C < C=NCO/C=C/C(=S)SCC < CCSC1=C=COCN(C)S1
0, 20 ± 3, 31 ± 3, 158 ± 3

---

CBOC(C)S < CBOCCS < C[BH2-][O+]1CC1S < C[BH2-]OCC=[SH+]
0, 9 ± 2, 285 ± 2, 409 ± 2

---

NC[C@H]1C(=O)NC(=O)[C@@H]1CCO < NC[C@H]1C(=O)N=C(O)[C@@H]1CCO < NC[C@H]1C(O)=NC(=O)[C@@H]1CCO < NCC1C(=O)NC(O)=C1CCO
0, 70 ± 4, 76 ± 4, 85 ± 4

---

CC1=NCCSN1C < C/N=C(\C)NCC=S < C/N=C(C)/N=C\CS < C=N/C(C)=N\CCS < C=C1NCCSN1C < CC1=NCC[N+]1(C)[S-]
0, 12 ± 2, 20 ± 2, 29 ± 2, 46 ± 2, 53 ± 2

---

[C-]#[N+]C(C)(F)C=C < C=C1C=NC1(C)F < C=C=C/N=C(\C)F < CC1=NC=C1CF
0, 9 ± 2, 25 ± 2, 154 ± 2

---

N#CC[C@H]1C(=O)NC(=O)[C@@H]1C=O < N#CC[C@H]1C(=O)N=C(O)[C@@H]1C=O < N#CCCC(C=O)C(=O)N=C=O < N#CCC(C(N)=O)C(=C=O)C=O < N#CCC(/C=C\O)C(=O)N=C=O < N#CCC(C(=N)O)C(=C=O)C=O
0, 71 ± 4, 83 ± 4, 84 ± 4, 112 ± 4, 170 ± 4

---

CCC1(O)CCCN=C1C < C/C=N/CCCC(=O)CC < CCC/N=C(/C)C(=O)CC
0, 27 ± 3, 40 ± 3

---

B/C=C/C1=C(C)C1 < BC/C=C1/CC1=C < BC/C=C1C=C/1C
0, 24 ± 2, 61 ± 2

---

O[Si@H]1CCNO[C@@H]1Cl < OC[C@@H]1ONC[Si@H]1Cl < OC[Si@H]1CNO[C@@H]1Cl
0, 45 ± 2, 186 ± 2

---

C=NC(CC)C(=C)OC < C=N/C(CC)=C(/C)OC < C=[NH+][C-](CC)C(=C)OC < [CH]NC(CC)C(=C)OC
0, 11 ± 3, 81 ± 3, 147 ± 3